Easiest reactions found, calculated (electronic energies, gas phase; relative to separate molecules; from a machine-learned potential)

Reactions of C1=CCC=C1.O=C1C=C(c2cccs2)C(=O)O1
* O=C1OC(=O)[C@@H]2C1=C1SC=C[C@@H]1[C@H]1CC=C[C@@H]21, barrier 94 ± 5 kJ/mol, ΔE = -90 ± 5 kJ/mol


Reactions of C1=CCC=C1.O=C1C=C(c2ccncc2)C(=O)O1
* O=C1OC(=O)[C@]2(c3ccncc3)[C@@H]3C=C[C@@H](C3)[C@H]12, barrier 33 ± 5 kJ/mol, ΔE = -108 ± 5 kJ/mol


Reactions of C1=CCC=C1.O=C1C=C(C(=O)O)C(=O)O1
* O=C1OC(=O)[C@@]2(C(=O)O)[C@@H]3C=C[C@@H](C3)[C@@H]12, barrier 22 ± 3 kJ/mol, ΔE = -133 ± 3 kJ/mol
* O=C1OC(=O)[C@@H]2C1=C(O)O[C@H]1CC=C[C@@H]21, barrier 100 ± 3 kJ/mol, ΔE = -75 ± 3 kJ/mol
* O=C1C=C(C(=O)OC2C=CCC2)C(=O)O1, barrier 121 ± 3 kJ/mol, ΔE = -53 ± 3 kJ/mol
* O=C(O)[C@@]12C=C(OC1=O)O[C@H]1CC=C[C@H]12, barrier 251 ± 3 kJ/mol, ΔE = 202 ± 3 kJ/mol
* O=C(O)C1=C=C(OC2CC=CC2)OC1=O, barrier 307 ± 3 kJ/mol, ΔE = 221 ± 3 kJ/mol
* O=C(O)C1(C2=CCC=C2)C=C(O)OC1=O, barrier 366 ± 3 kJ/mol, ΔE = -14 ± 3 kJ/mol


Reactions of C1=CCC=C1.O=C1C=CC(=O)O1
* O=C1OC(=O)[C@H]2[C@@H]1[C@@H]1C=C[C@H]2C1, barrier 43 ± 2 kJ/mol, ΔE = -129 ± 2 kJ/mol
* O=C1C=C[C@@]2(O1)O[C@@H]1C=C[C@H]2C1, barrier 102 ± 2 kJ/mol, ΔE = -7 ± 2 kJ/mol
* O=C1C=CC(=O)[C@@H]2CC=C[C@@H]2O1, barrier 173 ± 2 kJ/mol, ΔE = -18 ± 2 kJ/mol
* O=C1/C=C\C(=O)[C@@H]2C=C[C@@H](C2)O1, barrier 199 ± 2 kJ/mol, ΔE = 15 ± 2 kJ/mol
* O=C1OC2=C[C@@H]1[C@@H]1CC=C[C@@H]1O2, barrier 220 ± 2 kJ/mol, ΔE = 195 ± 2 kJ/mol
* O=C1OC2=C[C@@H]1[C@H]1C=CC[C@H]1O2, barrier 254 ± 3 kJ/mol, ΔE = 201 ± 2 kJ/mol
* O=C1C=CC(=O)[C@@H]2C=CC[C@@H]2O1, barrier 258 ± 2 kJ/mol, ΔE = -16 ± 2 kJ/mol


Reactions of C1=CCC=C1.CC1=CC(=O)OC1=O
* CC1=C[C@@]2(OC1=O)O[C@H]1C=C[C@@H]2C1, barrier 106 ± 2 kJ/mol, ΔE = -8 ± 2 kJ/mol
* CC1(C2C=CC=C2)CC(=O)OC1=O, barrier 123 ± 3 kJ/mol, ΔE = -91 ± 2 kJ/mol
* C=C1C(=O)OC(=O)[C@@H]1[C@@H]1C=CCC1, barrier 131 ± 2 kJ/mol, ΔE = -66 ± 2 kJ/mol
* CC1=CC(O)(C2C=CC=C2)OC1=O, barrier 146 ± 2 kJ/mol, ΔE = -31 ± 2 kJ/mol
* C[C@@]12C=C(OC1=O)O[C@@H]1C=CC[C@@H]12, barrier 231 ± 2 kJ/mol, ΔE = 204 ± 2 kJ/mol
* C[C@@]12C=C(OC1=O)O[C@H]1CC=C[C@H]12, barrier 258 ± 2 kJ/mol, ΔE = 207 ± 2 kJ/mol


Reactions of C1=CCC=C1.O=C1C=C([SiH3])C(=O)O1
* O=C1OC(=O)[C@@]2([SiH3])[C@@H]3C=C[C@@H](C3)[C@@H]12, barrier 38 ± 4 kJ/mol, ΔE = -117 ± 4 kJ/mol
* O=C1O[C@@]2(C=C1[SiH3])O[C@@H]1C=C[C@H]2C1, barrier 98 ± 4 kJ/mol, ΔE = -14 ± 4 kJ/mol
* O=C1C=C([SiH3])[C@@]2(O1)O[C@H]1C=C[C@@H]2C1, barrier 100 ± 4 kJ/mol, ΔE = -13 ± 4 kJ/mol
* O=C1OC(=O)[C@@H](C2C=CC=C2)[C@@H]1[SiH3], barrier 102 ± 4 kJ/mol, ΔE = -99 ± 4 kJ/mol
* O=C1C=C([SiH3])C(O)(C2C=CC=C2)O1, barrier 137 ± 4 kJ/mol, ΔE = -35 ± 4 kJ/mol
* O=C1OC2=C[C@@]1([SiH3])[C@H]1CC=C[C@H]1O2, barrier 233 ± 4 kJ/mol, ΔE = 208 ± 4 kJ/mol


Reactions of C1=CCC=C1.O=C(O)CC1=CC(=O)OC1=O
* O=C1C=C(CC(=O)OC2C=CCC2)C(=O)O1, barrier 124 ± 3 kJ/mol, ΔE = -52 ± 3 kJ/mol
* O=C(O)CC1=C(C2C=CCC2)C(=O)OC1=O, barrier 147 ± 3 kJ/mol, ΔE = -102 ± 3 kJ/mol
* O=C(O)CC1=C2OC(=O)[C@@H]1[C@H]1CC=C[C@H]1O2, barrier 245 ± 3 kJ/mol, ΔE = 206 ± 3 kJ/mol


Reactions of C1=CCC=C1.N#CC1=CC(=O)OC1=O
* N#C[C@@]12C(=O)OC(=O)[C@@H]1[C@@H]1C=C[C@H]2C1, barrier 14 ± 4 kJ/mol, ΔE = -132 ± 4 kJ/mol
* O=C1OC(=O)[C@@H]2C1=C=N[C@H]1C=CC[C@@H]21, barrier 90 ± 4 kJ/mol, ΔE = 39 ± 4 kJ/mol
* N#CC1(C2C=CC=C2)CC(=O)OC1=O, barrier 159 ± 9 kJ/mol, ΔE = -107 ± 4 kJ/mol
* N#C[C@@]12C=C(OC1=O)O[C@@H]1CC=C[C@@H]12, barrier 240 ± 4 kJ/mol, ΔE = 189 ± 4 kJ/mol